Computed reactions, easiest found (gas phase, electronic energies; reactants and products apart; closed-shell steps only)

Reactant: C=NC(C)OC#CNC
Product: C/C=N/CC(=C=O)NC
Barrier: 0.57 ± 0.03 eV
Reaction energy: -1.58 ± 0.03 eV

Reactant: C=NC(C)OC#CNC
Product: C=CN=C.CNC=C=O
Barrier: 1.40 ± 0.03 eV
Reaction energy: -0.36 ± 0.03 eV

Reactant: C=NC(C)OC#CNC
Product: C=NC(C)O[C]/C=N\C
Barrier: 3.12 ± 0.03 eV
Reaction energy: +0.86 ± 0.03 eV

Reactant: C=C1CN[C@@H](C)[C@@]1(O)Br
Product: Br.C=C1CNC(C)C1=O
Barrier: 1.20 ± 0.03 eV
Reaction energy: +0.38 ± 0.03 eV

Reactant: C=C1CN[C@@H](C)[C@@]1(O)Br
Product: C=C1CN[C@@](C)(Br)[C@H]1O
Barrier: 2.15 ± 0.03 eV
Reaction energy: -0.28 ± 0.03 eV

Reactant: C=C1CN[C@@H](C)[C@@]1(O)Br
Product: C[C@@H]1NC[C@@]2(C)O[C@@]12Br
Barrier: 2.84 ± 0.03 eV
Reaction energy: +0.48 ± 0.03 eV

Reactant: C=C1CN[C@@H](C)[C@@]1(O)Br
Product: CC1=C(O)C(C)(Br)NC1
Barrier: 3.23 ± 0.03 eV
Reaction energy: -0.49 ± 0.03 eV

Reactant: C=C1CN[C@@H](C)[C@@]1(O)Br
Product: C=C1CNC(C)=C1Br.O
Barrier: 3.37 ± 0.03 eV
Reaction energy: +0.27 ± 0.03 eV

Reactant: CC1(C)NOC1CS
Product: CC(C)=N.O=CCS
Barrier: 1.74 ± 0.09 eV
Reaction energy: -1.40 ± 0.02 eV

Reactant: CC1(C)NOC1CS
Product: CC(C)(/C=C\S)NO
Barrier: 2.87 ± 0.02 eV
Reaction energy: -0.33 ± 0.02 eV

Reactant: C=C=CCCNC
Product: C=C1[CH-]CC[NH+]1C
Barrier: 1.25 ± 0.02 eV
Reaction energy: +0.97 ± 0.02 eV

Reactant: C=C=CCCNC
Product: C=C=CC.C=NC
Barrier: 4.46 ± 0.02 eV
Reaction energy: +0.78 ± 0.02 eV

Reactant: CC(C)(CN)OCO
Product: C=O.CC(C)(O)CN
Barrier: 1.91 ± 0.02 eV
Reaction energy: +0.55 ± 0.02 eV

Reactant: CC(C)(CN)OCO
Product: C=C(C)CN.OCO
Barrier: 2.92 ± 0.02 eV
Reaction energy: +0.74 ± 0.02 eV

Reactant: CC(C)(CN)OCO
Product: C=O.CC(C)=O.CN
Barrier: 3.30 ± 0.02 eV
Reaction energy: +1.18 ± 0.02 eV

Reactant: CC(C)(CN)OCO
Product: C=N.CC(C)OCO
Barrier: 4.72 ± 0.02 eV
Reaction energy: +1.00 ± 0.03 eV

Reactant: CC1CC=NC1
Product: CC1[CH-][NH+]=CC1
Barrier: 3.28 ± 0.02 eV
Reaction energy: +1.63 ± 0.02 eV

Reactant: CC1CC=NC1
Product: CC1C[C]NC1
Barrier: 3.37 ± 0.02 eV
Reaction energy: +1.43 ± 0.02 eV

Reactant: CC1CC=NC1
Product: [C-]#[N+]CC(C)C
Barrier: 3.45 ± 0.02 eV
Reaction energy: +0.62 ± 0.02 eV

Reactant: CC1CC=NC1
Product: C=C/N=C\CC
Barrier: 3.86 ± 0.02 eV
Reaction energy: +0.84 ± 0.02 eV

Reactant: CC1CC=NC1
Product: C=N/C=C\CC
Barrier: 3.96 ± 0.02 eV
Reaction energy: +0.84 ± 0.02 eV

Reactant: CC1CC=NC1
Product: C=CCCN=C
Barrier: 4.06 ± 0.02 eV
Reaction energy: +1.05 ± 0.02 eV

Reactant: CS[C@@H](N)[C@@H](C)C=O
Product: CC(C=N)C=O.CS
Barrier: 2.15 ± 0.02 eV
Reaction energy: +0.87 ± 0.03 eV

Reactant: CS[C@@H](N)[C@@H](C)C=O
Product: C/C(C=O)=C/N.CS
Barrier: 2.39 ± 0.02 eV
Reaction energy: +0.41 ± 0.02 eV

Reactant: CS[C@@H](N)[C@@H](C)C=O
Product: CSC(N)/C(C)=C/O
Barrier: 3.17 ± 0.02 eV
Reaction energy: +0.29 ± 0.02 eV

Reactant: CS[C@@H](N)[C@@H](C)C=O
Product: CSC(N)/C(C)=C\O
Barrier: 3.21 ± 0.03 eV
Reaction energy: +0.26 ± 0.02 eV

Reactant: CS[C@@H](N)[C@@H](C)C=O
Product: C[C@H]1[C@H](O)CS[C@H]1N
Barrier: 3.38 ± 0.02 eV
Reaction energy: -0.48 ± 0.02 eV

Reactant: C=C(BC)CC.FC#CCCBr
Product: CBC(CC)CC(F)=C=CCBr
Barrier: 0.74 ± 0.04 eV
Reaction energy: -1.58 ± 0.04 eV

Reactant: C=C(BC)CC.FC#CCCBr
Product: CBC(C)(CC)C(F)=C=CCBr
Barrier: 0.89 ± 0.04 eV
Reaction energy: -1.58 ± 0.04 eV

Reactant: C=C(BC)CC.FC#CCCBr
Product: CBC1(CC)CCC/C1=C(/F)Br
Barrier: 1.50 ± 0.04 eV
Reaction energy: -2.80 ± 0.04 eV

Reactant: C=C(C)S/N=N\C(C)N
Product: C=C(C)S.CC=N.N#N
Barrier: 0.46 ± 0.03 eV
Reaction energy: -1.47 ± 0.03 eV

Reactant: C/C(Cl)=C1\[C]N=CC1
Product: C=CN=C=C=C(C)Cl
Barrier: 1.19 ± 0.09 eV
Reaction energy: -0.89 ± 0.09 eV

Reactant: CN1C[C@@H](O)[C@H]1Cl
Product: CN1CC1C=O.Cl
Barrier: 2.51 ± 0.02 eV
Reaction energy: +0.73 ± 0.02 eV

Reactant: C=CC(Cl)OCCN
Product: NCCO[C@@H]1C[C@H]1Cl
Barrier: 2.23 ± 0.03 eV
Reaction energy: +0.49 ± 0.02 eV

Reactant: C=CC(Cl)OCCN
Product: C/C=C/Cl.NCC=O
Barrier: 2.29 ± 0.03 eV
Reaction energy: +0.30 ± 0.02 eV

Reactant: C=CC(Cl)OCCN
Product: C=C=COCCN.Cl
Barrier: 2.30 ± 0.02 eV
Reaction energy: +1.40 ± 0.03 eV

Reactant: C=CC(Cl)OCCN
Product: C/C=C\Cl.NCC=O
Barrier: 2.32 ± 0.02 eV
Reaction energy: +0.28 ± 0.02 eV

Reactant: C=CC(Cl)OCCN
Product: ClC1CCNCCO1
Barrier: 2.57 ± 0.03 eV
Reaction energy: -0.53 ± 0.02 eV

Reactant: C=CC(Cl)OCCN
Product: C=CC=O.NCCCl
Barrier: 2.86 ± 0.02 eV
Reaction energy: +0.23 ± 0.02 eV

Reactant: C=CC(Cl)OCCN
Product: C=CC(Cl)O[CH-]C[NH3+]
Barrier: 2.97 ± 0.02 eV
Reaction energy: +2.62 ± 0.02 eV

Reactant: C=CC(Cl)OCCN
Product: C=COC(Cl)C=C.N
Barrier: 3.08 ± 0.03 eV
Reaction energy: +0.67 ± 0.02 eV

Reactant: C=CC(Cl)OCCN
Product: C=CC(O)Cl.C=CN
Barrier: 3.16 ± 0.02 eV
Reaction energy: +0.54 ± 0.02 eV

Reactant: C=CC(Cl)OCCN
Product: C=CC(Cl)OC.C=N
Barrier: 3.69 ± 0.02 eV
Reaction energy: +1.08 ± 0.02 eV